Lowest calculated barriers found (electronic energies, gas phase; reactants and products apart)

reactant: CC(N)CN=N.CC(P)C1=COO1
product: C/C(P)=C1/OO[C@H]1N(N)C[C@@H](C)N
reaction energy: -28 ± 1 kcal/mol
barrier: 35 ± 1 kcal/mol

---

reactant: C=C([C@H]1N(C)[Si@H]1OC)[C@H](C)O
product: C=N[Si@H](/C=C(\C)[C@H](C)O)OC
reaction energy: -26 ± 1 kcal/mol
barrier: 26 ± 1 kcal/mol

reactant: C=C([C@H]1N(C)[Si@H]1OC)[C@H](C)O
product: CO[Si@H]1C=C([C@H](C)O)CN1C
reaction energy: -41 ± 1 kcal/mol
barrier: 39 ± 2 kcal/mol

reactant: C=C([C@H]1N(C)[Si@H]1OC)[C@H](C)O
product: C=C1[C@H](C)[OH+][Si-](OC)[C@@H]1NC
reaction energy: +8 ± 1 kcal/mol
barrier: 43 ± 1 kcal/mol

reactant: C=C([C@H]1N(C)[Si@H]1OC)[C@H](C)O
product: C[C@H](O)[C@@]1(C)CO[Si@H]2[C@@H]1N2C
reaction energy: -9 ± 1 kcal/mol
barrier: 95 ± 1 kcal/mol

---

reactant: CC[C@]1(N)[C@@H](C)[C@@H]1S
product: CCC(=[NH2+])C(C)C[S-]
reaction energy: +25 ± 1 kcal/mol
barrier: 51 ± 1 kcal/mol

reactant: CC[C@]1(N)[C@@H](C)[C@@H]1S
product: CCC(N)(C=S)CC
reaction energy: -7 ± 1 kcal/mol
barrier: 56 ± 1 kcal/mol

reactant: CC[C@]1(N)[C@@H](C)[C@@H]1S
product: CCC(=N)C(C)CS
reaction energy: -12 ± 1 kcal/mol
barrier: 68 ± 1 kcal/mol

---

reactant: CC(=O)OC1(F)NCC1=O
product: CC(=O)O.O=C1CN=C1F
reaction energy: +15 ± 1 kcal/mol
barrier: 30 ± 1 kcal/mol

reactant: CC(=O)OC1(F)NCC1=O
product: CC(=O)NCC(=O)C(=O)F
reaction energy: -24 ± 1 kcal/mol
barrier: 36 ± 1 kcal/mol

reactant: CC(=O)OC1(F)NCC1=O
product: CC(=O)OC(=O)CN[C]F
reaction energy: +14 ± 1 kcal/mol
barrier: 44 ± 1 kcal/mol

reactant: CC(=O)OC1(F)NCC1=O
product: CC(=O)C(=O)CNC(=O)F
reaction energy: -26 ± 1 kcal/mol
barrier: 61 ± 1 kcal/mol

reactant: CC(=O)OC1(F)NCC1=O
product: CC(=O)O[C@]1(F)N2C[C@]21O
reaction energy: +29 ± 1 kcal/mol
barrier: 77 ± 1 kcal/mol

reactant: CC(=O)OC1(F)NCC1=O
product: CC(=O)OCC(=O)C(=N)F
reaction energy: -11 ± 1 kcal/mol
barrier: 77 ± 1 kcal/mol